Isomers, calculated energies in kcal/mol (gas phase, electronic energies; best shapes found; ±0.6 kcal/mol)

| isomer | energy |
|---|---|
| NC(=O)NC1CCCCC1 | 0.0 |
| NC(=O)[C@H]1CC[C@@H](N)CC1 | 8.4 |
| N=C(O)[C@H]1CC[C@@H](N)CC1 | 19.9 |
| CCC(CCC=N)C(N)=O | 24.4 |
| NC(O)=C1CCC(N)CC1 | 31.7 |

| isomer | energy |
|---|---|
| C[C@]1(O)C(=S)S[C@@H]1F | 0.0 |
| C=C(S)C(=O)C(F)S | 8.0 |
| O[C@@]1(CC=S)S[C@@H]1F | 14.3 |
| C=C1S[C@]1(O)[C@@H](F)S | 22.6 |
| O[C@@]1([C@@H](F)S)CC1=S | 34.7 |

| isomer | energy |
|---|---|
| CC1=N[B-]2(CC2(C)C#[O+])S(=O)C1 | 0.0 |
| CC1=NO[B-]2(CC(C)=C2O)[S+]=C1 | 24.9 |
| CC1=NO[S+]([B-]23CC2(C)C3=O)C1 | 63.1 |

| isomer | energy |
|---|---|
| O[C@@]1(Cl)S[C@@H](F)C[C@H]1S | 0.0 |
| O=C(Cl)[C@H](S)C[C@H](F)S | 1.3 |
| OC(=S)[C@H](S)C[C@H](F)Cl | 3.2 |
| O[C@](S)(Cl)[C@H](S)/C=C/F | 21.1 |

| isomer | energy |
|---|---|
| N=C(N)C1=NC1S | 0.0 |
| N=C1NN2[C@H](S)[C@H]12 | 28.3 |
| N=NC(S)C#CN | 33.6 |
| NC1=C2C(S)N2N1 | 66.2 |

| isomer | energy |
|---|---|
| C=C1C[C@@]2(Cl)CC[C@@H]1N2 | 0.0 |
| C=C(C)C1CCC(Cl)=N1 | 1.9 |
| C=C(Cl)/N=C(\C)C(=C)C | 17.5 |
| C[C@@]12C[C@@]3(Cl)CC[C@@H]1N32 | 18.5 |